Calculated reactions (gas phase, electronic energies; relative to separate molecules; closed-shell steps only; ±0.6 kcal/mol)

**CC1=CCSC=N1**
1. C=C/C(C)=N\C=S; barrier 33.5 kcal/mol
2. CC1=NCSC=C1; barrier 49.7 kcal/mol
3. C[C@@]12C=CS[C@@H]1N2; barrier 60.8 kcal/mol
4. CC1=N[C@@H]2S[C@@H]2C1; barrier 64.2 kcal/mol

**CNC1SC(=O)P1C**
1. CN/C=P/C.O=C=S; barrier 21.1 kcal/mol
2. CNC=S.CP=C=O; barrier 29.5 kcal/mol

**CP/C=C/CO.NC(=O)CO**
1. CPC(CCO)OC(=N)CO; barrier 44.7 kcal/mol
2. CP(/C=C/CO)OC(N)CO; barrier 67.4 kcal/mol

**C=C=C1C(F)NOC1(C)C**
1. C=C=C1C=NOC1(C)C.F; barrier 39.5 kcal/mol
2. C#CC1=CNOC1(C)C.F; barrier 51.3 kcal/mol
3. C=C=C(C(=C)C)C(F)NO; barrier 70.1 kcal/mol

**CCC(CC)OCNC**
1. C=NC.CCC(O)CC; barrier 55.5 kcal/mol
2. C=O.CCC(CC)NC; barrier 70.8 kcal/mol
3. C/C=C\CC.CNCO; barrier 71.7 kcal/mol

**CCC1=C=C(O)CCC1OC**
1. CCC1=CC(=O)CCC1OC; barrier 23.5 kcal/mol
2. CCC=C=C(O)C/C=C\OC; barrier 62.8 kcal/mol
3. CCC(=C=C=O)C(CC)OC; barrier 81.8 kcal/mol

**CN1C[C@@H](O)OC[C@@H]1CO**
1. CN(CC=O)C(CO)CO; barrier 49.4 kcal/mol
2. CN(C)C(CO)COC=O; barrier 91.5 kcal/mol
3. C=O.CN1CCOC(O)C1; barrier 100.9 kcal/mol

**C[C@@H]1OCC=N[C@@H]1O**
1. CC(C=O)OCC=N; barrier 44.1 kcal/mol
2. C=C/N=C/O.CC=O; barrier 48.4 kcal/mol
3. C=C/N=C\O.CC=O; barrier 58.0 kcal/mol
4. CC1C=NC=CO1.O; barrier 60.8 kcal/mol
5. C[C@H]1C=N[C@@H](O)CO1; barrier 70.0 kcal/mol
6. C=CC(O)/N=C\CO; barrier 73.7 kcal/mol
7. C=CNC(O)C(C)=O; barrier 87.0 kcal/mol